Isomers by computed energy, kcal/mol (gas phase, no zero-point energy; best shapes found; from a machine-learned potential, ±0.6 kcal/mol)

C/C=C1\O[C@H](C)[C@H](C=S)O1  0.0
C=C=C1O[C@H](C)[C@@H](O)[C@H]1S  12.1
CC#CO[C@H](C)[C@@H](O)C=S  34.5

O=COCCCCl  0.0
ClC1OCCCO1  15.5
C=CCOC(O)Cl  25.1